Calculated relative energies of isomers, kcal/mol (electronic energies, gas phase; best shapes found)

isomer,energy
C#CCCN(C=O)CC(F)F,0.0
FC(F)CN1CC=C=COC1,33.4 ± 0.8
OC1C=C=CCN1CC(F)F,35.4 ± 0.8

isomer,energy
C=C(O)B(CC)OC(=S)Cl,0.0
CCB1CC1(O)OC(=S)Cl,57.6 ± 0.7
C=[B-](CC)/C(O)=[O+]/C(=S)Cl,58.7 ± 0.7

isomer,energy
C=CC(=C)C#CNS,0.0
C=C(C#CN=S)CC,7.4 ± 2.1
C=C1C(=C=NS)C1C,12.0 ± 0.6
CC1=C(C2=NS2)C1C,13.5 ± 0.6

isomer,energy
CC1=CC(=O)PCC1,0.0
CC1=C(C=O)PCC1,2.9 ± 0.6
CC(=C=C=O)CCP,39.7 ± 0.6
C=C(C#CO)CCP,58.4 ± 0.6